Isomers by computed energy, kJ/mol (gas phase, electronic energies; best shapes found; from a machine-learned potential)

| isomer | energy |
|---|---|
| NC(=O)C(=S)CCCl | 0 |
| N=C(C=S)OCCCl | 111 ± 2 |
| NC(=C=S)OCCCl | 209 ± 2 |
| NC(=C\[S-])/[O+]=C/CCl | 260 ± 9 |

| isomer | energy |
|---|---|
| CNC1(C=O)CC1 | 0 |
| C/N=C1/CCC1O | 16 ± 2 |
| CNC1=CCC1O | 30 ± 2 |
| CNC1(O)C=CC1 | 43 ± 2 |
| CCC1O/C1=N/C | 48 ± 2 |
| CN[C@@]12CC[C@@H]1O2 | 85 ± 2 |

| isomer | energy |
|---|---|
| NC1=NSC(=S)CS1 | 0 |
| C=C1SN=C(N)SS1 | 39 ± 2 |
| C=C1SC(N)=[N+]([S-])S1 | 114 ± 2 |
| C=C1SN2SC2(N)S1 | 151 ± 2 |

| isomer | energy |
|---|---|
| C[C@@H]1C[C@@](C)(S)CN=C1F | 0 |
| C[C@@H]1C[C@]2(C)CN[C@@]1(F)S2 | 2 ± 3 |
| CCCC1(C)CN=C(F)S1 | 14 ± 3 |
| C=C1CN[C@@](F)(S)[C@H](C)C1 | 51 ± 3 |